Lowest calculated barriers found (electronic energies, gas phase; products apart; closed-shell steps only; machine-learned potential)

reaction, barrier, reaction energy (eV)
C[C@]1(N)C[C@@H](O)CC1=S -> C=C(S)C(C)(N)CC=O | 2.07 ± 0.03 | +0.78 ± 0.03
C[C@]1(N)C[C@@H](O)CC1=S -> N[C@@]12C[C@@H](O)C[C@]1(S)C2 | 3.00 ± 0.03 | +0.66 ± 0.03
C[C@]1(N)C[C@@H](O)CC1=S -> CC(C)(N)C(=S)CC=O | 3.99 ± 0.03 | +0.57 ± 0.03
C[C@H](N)C(C)(C)[C@@H]1CO1 -> C[C@@H]1[NH2+]C[C@H]([O-])C1(C)C | 1.66 ± 0.03 | +1.10 ± 0.03
C[C@H](N)C(C)(C)[C@@H]1CO1 -> C[C@@H]1NC[C@H](O)C1(C)C | 2.50 ± 0.03 | -1.01 ± 0.03
C[C@H](N)C(C)(C)[C@@H]1CO1 -> CC(=O)C(C)(C)C(C)N | 2.68 ± 0.09 | -1.24 ± 0.03
NC1=C2CN(P[C@H]2N)[C@H]1N -> NC1=C(C=[NH2+])CN([PH-])C1N | 0.25 ± 0.09 | -0.61 ± 0.09
NC1=C2CN(P[C@H]2N)[C@H]1N -> N=C1[C@H](N)N2C[C@H]1[C@H](N)P2 | 1.63 ± 0.03 | -1.91 ± 0.03
NC1=C2CN(P[C@H]2N)[C@H]1N -> NC1=C2CN([P-][C@H]2[NH3+])[C@H]1N | 2.00 ± 0.03 | +1.73 ± 0.03
NC1=C2CN(P[C@H]2N)[C@H]1N -> N[C@H]1[C@@H](N)[C@@]2(C=[NH2+])CN1[P-]2 | 2.00 ± 0.09 | +0.45 ± 0.03
CCO[C@H](C=O)[C@H](C)CC -> C=CCC.CCO/C=C/O | 2.66 ± 0.02 | +1.55 ± 0.02
CCO[C@H](C=O)[C@H](C)CC -> C=O.CCO/C=C(\C)CC | 3.15 ± 0.02 | +1.18 ± 0.02
CCO[C@H](C=O)[C@H](C)CC -> CCO/C(=C/O)C(C)CC | 3.20 ± 0.02 | +0.30 ± 0.02
C#C/C(P)=C(/S)OCC -> C#C/C(P)=C(/[S-])[OH+]CC | 1.51 ± 0.03 | +1.24 ± 0.03
C#C/C(P)=C(/S)OCC -> C#CC(P)C(=O)S.C=C | 1.83 ± 0.03 | +0.24 ± 0.03
C#C/C(P)=C(/S)OCC -> C=C=C(P)C(=S)OCC | 2.45 ± 0.09 | -0.78 ± 0.03
FC1(Cl)CCCSC1 -> FC1(CCl)CCCS1 | 2.27 ± 0.02 | +0.11 ± 0.02
FC1(Cl)CCCSC1 -> ClC1=CSCCC1.F | 2.87 ± 0.02 | +0.62 ± 0.03
FC1(Cl)CCCSC1 -> FCC1(Cl)CCCS1 | 2.98 ± 0.02 | +0.26 ± 0.02
FC1(Cl)CCCSC1 -> FC1(CCl)CCSC1 | 3.34 ± 0.02 | +0.15 ± 0.02
FC1(Cl)CCCSC1 -> C=CCC(F)(Cl)CS | 3.44 ± 0.09 | +0.96 ± 0.02
FC1(Cl)CCCSC1 -> CC(F)(Cl)CCC=S | 3.49 ± 0.09 | +0.76 ± 0.02
FC1(Cl)CCCSC1 -> C[C@H]1C[C@](F)(Cl)CS1 | 4.13 ± 0.02 | +0.09 ± 0.02